Lowest calculated barriers found (gas phase, no zero-point energy; products apart; closed-shell steps only; machine-learned potential)

From CC(OCNN)C(C)(C)C

| product | barrier (kcal/mol) | reaction energy (kcal/mol) | kind |
|---|---|---|---|
| C=NN.CC(O)C(C)(C)C | 58.0 ± 0.7 | 9.4 ± 0.7 |  |
| COC(C)C(C)(C)C.N=N | 70.1 ± 2.1 | 22.3 ± 0.7 |  |
| CCC(C)(C)C.NNC=O | 86.3 ± 0.7 | -10.0 ± 0.7 |  |
| N=N.[CH2-][OH+]C(C)C(C)(C)C | 96.0 ± 0.7 | 104.5 ± 0.7 |  |